Calculated reactions (electronic energies, gas phase; products apart; ±0.6 kcal/mol)

C=C[CH2:1][C:2](Br)(CO)[Br:3] → C=C/[CH:1]=[C:2](/Br)CO.[BrH:3] (loss of hydrogen bromide): broken C1-H4, C2-Br3; formed Br3-H4; activation energy 48 kcal/mol, ΔE = 17 kcal/mol

C=CC[C:1](Br)([Br:2])[CH2:3]O → C=CC/[C:1](Br)=[CH:3]\O.[BrH:2] (loss of hydrogen bromide): broken C1-Br2, C3-H4; formed Br2-H4; activation energy 51 kcal/mol, ΔE = 19 kcal/mol

C=CC[C:1](Br)([Br:2])[CH2:3]O → C=CC/[C:1](Br)=[CH:3]/O.[BrH:2] (loss of hydrogen bromide): broken C1-Br2, C3-H4; formed Br2-H4; activation energy 53 kcal/mol, ΔE = 15 kcal/mol

BrC(Br)(C[CH:2]=[CH2:1])C[OH:3] → BrC1(Br)C[CH:2]([CH3:1])[O:3]C1 (rearrangement): broken O3-H4; formed C1-H4, C2-O3; activation energy 56 kcal/mol, ΔE = -10 kcal/mol

BrC(Br)(C[CH:2]=[CH2:1])C[OH:3] → BrC1(Br)C[CH2:2][CH2:1][O:3]C1 (rearrangement): broken O3-H4; formed C1-O3, C2-H4; activation energy 70 kcal/mol, ΔE = -12 kcal/mol

C=CC[C:1](Br)(Br)[CH2:2][OH:3] → C=CC[CH:1](Br)Br.[CH2:2]=[O:3] (loss of formaldehyde): broken C1-C2, O3-H4; formed C1-H4; activation energy 99 kcal/mol, ΔE = 22 kcal/mol